Lowest calculated barriers found (gas phase, electronic energies; products apart; from a machine-learned potential, ±0.5 kcal/mol)

reaction, reaction energy, barrier (kcal/mol)
S=C1CC(CBr)O1>>C=CCBr.O=C=S,-15.3,39.5
S=C1CC(CBr)O1>>C=C=S.O=CCBr,+26.9,59.4
S=C1CC(CBr)O1>>SC1=CC(CBr)O1,+21.4,71.7